Loss of dimethylamine, calculated reaction energy and barrier (gas phase, no zero-point energy; products apart; closed-shell steps only; ±0.7 kcal/mol)

(reaction energy, barrier; kcal/mol)
- CC(=O)C(O)(CN)N(C)C → CC(=O)C(=O)CN.CNC: +18.0, 39.8
- CN(C)C(N)N(C)CNO → CN(C=N)CNO.CNC: +8.7, 54.1
- C=CC(C)(C(C)=S)N(C)C → C=CC(=C)C(C)=S.CNC: +14.9, 65.7
- C#CC(C)(C)N(C)C → C#CC(=C)C.CNC: +17.8, 66.6
- CC(CN)CN(C)C → C=C(C)CN.CNC: +19.3, 71.3